Lowest calculated barriers found (electronic energies, gas phase; products apart; closed-shell steps only)

{"reactant": "CC(=O)OC(C#N)CC(C)(C)C", "reactions_kcal_mol": [{"product": "CC(=O)O.CC(C)(C)/C=C\\C#N", "barrier": 53, "reaction_energy": 10, "error": 1, "type": "loss of acetic acid"}, {"product": "C=C=O.CC(C)(C)CC(O)C#N", "barrier": 77, "reaction_energy": 39, "error": 1, "type": "loss of ketene"}]}

---

{"reactant": "C=C(C)C(C#N)CCc1ccccc1", "reactions_kcal_mol": [{"product": "C=C(C)C1(CCc2ccccc2)C=N1", "barrier": 78, "reaction_energy": 41, "error": 2}]}

---

{"reactant": "CC#CC(C#N)CN(C)C", "reactions_kcal_mol": [{"product": "CC#CC1(CN(C)C)C=N1", "barrier": 77, "reaction_energy": 38, "error": 2}, {"product": "C/C=C1\\[C@H](C#N)[C@H]1N(C)C", "barrier": 105, "reaction_energy": 1, "error": 1}]}